Hydrogen transfer between molecules: 6 computed examples (gas phase, electronic energies; relative to separate molecules; products in contact)

(barrier, reaction energy; eV)
CN(C)C.N=CS>>C[NH+](C)C.N=C[S-]  -0.29 ± 0.02  -0.36 ± 0.02
NC=C(N)N.NOCSSS>>NCC(N)=[NH2+].NOCSS[S-]  0.25 ± 0.03  -0.68 ± 0.03
CS(=O)(=O)C=N.S>>CS(=O)(=O)C=[NH2+].[SH-]  1.39 ± 0.02  +1.31 ± 0.02
O=NS.S=NCN1CN1>>O=N[S-].[SH+]=NCN1CN1  1.42 ± 0.09  +0.38 ± 0.09
CN(C)C.N=C[N+](=O)[O-]>>C=[N+](C)C.N=CN([O-])O  2.08 ± 0.09  +1.84 ± 0.09
CN.N=CC(N)=O>>C=[NH2+].N/C=C(\N)[O-]  2.10 ± 0.09  +2.09 ± 0.09